Loss of acetaldehyde, calculated (gas phase, electronic energies; closed-shell steps only; ±2 kJ/mol)

barrier in kJ/mol
C=COC(C)(O)N(C=C)CO → C=CN(CO)C(C)=O.CC=O: 76
C=NC#COC(C)O → C=NC#CO.CC=O: 183
CCOC1(C)C=C1CC → CC=O.CCC1C=C1C: 185
C=CO[C@H](C)[C@@H](N)C#CN → C/C=C(\N)C#CN.CC=O: 202
CCOC(C)(CO)C(Cl)=C=O → C/C(CO)=C(/Cl)C=O.CC=O: 205
C=CO[C@H](C)[C@@H](N)C#CN → C=CC(N)C#CN.CC=O: 218
CCOC(=S)CNC → CC=O.CNCC=S: 297
CC(O)C1(C#N)CC1 → CC=O.N#CC1CC1: 363
C/C(=C(/C=O)C(C)O)C(C)C → C/C(=C/C=O)C(C)C.CC=O: 370
C/C(=N\[C@H](C)Cl)[C@@H](C)O → C/C=N\C(C)Cl.CC=O: 421